Calculated reactions, lowest barriers found (gas phase, no zero-point energy; machine-learned potential)

**CC1NP1**
→ C/C=[NH+]/[PH-]: barrier 118 ± 1 kJ/mol   energy change 54 ± 1 kJ/mol
→ CC(=N)P: barrier 229 ± 8 kJ/mol   energy change -16 ± 1 kJ/mol
→ CPC=N: barrier 288 ± 8 kJ/mol   energy change -9 ± 1 kJ/mol